Lowest calculated barriers found (gas phase, electronic energies; reactants and products apart; closed-shell steps only)

reaction, barrier, reaction energy (kcal/mol)
CO/C=C(/SC)C(C)CO -> CO[C@@H]1OC[C@@H](C)[C@@H]1SC | 63.2 ± 0.7 | -14.6 ± 0.7
CO/C=C(/SC)C(C)CO -> C=C(C)/C(=C\OC)SC.O | 71.6 ± 0.7 | 9.0 ± 0.7
CO/C=C(/SC)C(C)CO -> COC[C@@]1(SC)OC[C@@H]1C | 76.7 ± 0.7 | 9.0 ± 0.7
CO/C=C(/SC)C(C)CO -> COC=C=C(C)CO.CS | 91.9 ± 0.7 | 35.5 ± 0.7
CO/C=C(/SC)C(C)CO -> C=O.CC/C(=C\OC)SC | 92.6 ± 0.7 | 20.3 ± 0.7
C=C1CN=C1C.O=C1CC(F)C1 -> CC1=C2CO[C@]3(C[C@H](F)C3)N1C2 | 49.7 ± 0.8 | 42.1 ± 0.8
C=C1CN=C1C.O=C1CC(F)C1 -> CC1=NC=C1C[C@]1(O)C[C@H](F)C1 | 51.5 ± 0.8 | 17.1 ± 0.8
C=C1CN=C1C.O=C1CC(F)C1 -> CC1=NC=C1C[C@]1(O)C[C@@H](F)C1 | 52.4 ± 0.8 | 16.9 ± 0.8
CCC(=O)COC -> C=C(O)CC.C=O | 61.9 ± 0.3 | 18.1 ± 0.3
CCC(=O)COC -> CC/C(O)=C\OC | 69.4 ± 0.3 | 12.0 ± 0.3
CCC(=O)COC -> C/C=C(/O)COC | 70.3 ± 0.3 | 10.1 ± 0.3
CCC(=O)COC -> CC=C=O.COC | 89.1 ± 0.3 | 29.8 ± 0.3
N[C@@H]1OCS[C@@]2(S)CN12 -> NC1NCC(=S)SCO1 | 30.6 ± 0.6 | -20.7 ± 0.7
N[C@@H]1OCS[C@@]2(S)CN12 -> NC(OCS)N1CC1=S | 46.1 ± 0.6 | 10.7 ± 0.7
N[C@@H]1OCS[C@@]2(S)CN12 -> NC1OC[SH+]C2([S-])CN12 | 48.0 ± 0.6 | 44.4 ± 0.7
C/C=C/C(C)=C/Br -> CC1=C[C@@H](C)[C@@H]1Br | 39.0 ± 0.5 | 6.7 ± 0.5
C/C=C/C(C)=C/Br -> C=C/C=C(/C)CBr | 73.1 ± 0.5 | 0.8 ± 0.5
C/C=C/C(C)=C/Br -> C=C/C=C(\C)CBr | 86.9 ± 0.5 | 0.5 ± 0.5
CCC(C)(C)CC=S -> C=CS.CC=C(C)C | 47.9 ± 0.6 | 24.0 ± 0.6
CCC(C)(C)CC=S -> C=C(C)CC.C=CS | 48.0 ± 0.6 | 25.0 ± 0.6
CCC(C)(C)CC=S -> CC1(C)CCC(S)C1 | 58.1 ± 0.6 | -14.5 ± 0.6
CN1CCB1O.NC(=O)C1C=N1 -> [CH]NC(OB1CCN1C)C(N)=O | 71.4 ± 0.9 | 3.7 ± 0.8
C[C@@]1(N)CO[C@@H](N)C1 -> CC(N)(CO)CC=N | 57.1 ± 0.6 | 9.3 ± 0.6
C[C@@]1(N)CO[C@@H](N)C1 -> CC(N)(/C=C/N)CO | 69.7 ± 0.6 | 13.0 ± 0.6
C[C@@]1(N)CO[C@@H](N)C1 -> CC1(N)C=COC1.N | 71.1 ± 0.6 | 18.8 ± 0.6
C[C@@]1(N)CO[C@@H](N)C1 -> C[C@@]1([NH3+])[CH-]O[C@@H](N)C1 | 74.7 ± 0.6 | 71.3 ± 0.6
C[C@@]1(N)CO[C@@H](N)C1 -> CC(N)(CN)CC=O | 78.1 ± 0.6 | 4.2 ± 0.6
C[C@@]1(N)CO[C@@H](N)C1 -> C=C1COC(N)C1.N | 82.4 ± 0.6 | 18.1 ± 0.6
C[C@@]1(N)CO[C@@H](N)C1 -> C.N=C1COC(N)C1 | 92.3 ± 2.1 | 15.4 ± 0.6
C[C@@]1(N)CO[C@@H](N)C1 -> COC(N)CC(C)=N | 99.8 ± 0.6 | 12.1 ± 0.6
C[C@@]1(N)CO[C@@H](N)C1 -> C[C@@]1(N)COC[C@H]1N | 117.7 ± 0.6 | 7.6 ± 0.6